Easiest reactions found, calculated (electronic energies, gas phase; relative to separate molecules; products in contact; ±0.6 kcal/mol)

# CCC1=CSCC=C1
- C=C/C=C(\C=S)CC: barrier 31.6 kcal/mol, ΔE 15.9 kcal/mol  (ring opening)
- CCC1=CC=CSC1: barrier 49.9 kcal/mol, ΔE -0.8 kcal/mol  ([1,5] hydrogen shift)
- CCC1C=C[CH-][S+]=C1: barrier 53.4 kcal/mol, ΔE 27.2 kcal/mol  (hydrogen shift)
- CCC1=CC[C@H]2S[C@@H]12: barrier 67.9 kcal/mol, ΔE 1.8 kcal/mol
# C=CC(=C)NC.N=C=CC(=O)Cl
- C=C/C(C)=[NH+]/C.N#C/C=C(/[O-])Cl: barrier 4.2 kcal/mol, ΔE -13.3 kcal/mol  (hydrogen transfer between molecules)
- C/C=C(/CC(=C=N)C(=O)Cl)NC: barrier 63.6 kcal/mol, ΔE -23.0 kcal/mol  (addition)